Easiest reactions found, calculated (electronic energies, gas phase; relative to separate molecules; ±1.1 kcal/mol)

# C[C@H]1O[C@H]2O[C@H]21.Cc1n[nH]n(C#CBr)os1
* Cc1n[nH]n(C2=C(Br)[C@H]3O[C@H]3[C@@H](C)O2)os1, ΔE = -78.5 kcal/mol, activation energy 45.7 kcal/mol